Lowest calculated barriers found (electronic energies, gas phase; reactants and products apart; machine-learned potential, ±2 kJ/mol)

COCC(=O)O.Cl
* COCC(O)(O)Cl, ΔE = 11 kJ/mol, barrier 104 kJ/mol
* COCC(=O)Cl.O, ΔE = 34 kJ/mol, barrier 130 kJ/mol
* CCl.O=C(O)CO, ΔE = -26 kJ/mol, barrier 238 kJ/mol
* CO.O=C(O)CCl, ΔE = 1 kJ/mol, barrier 248 kJ/mol